Loss of methane: 12 computed examples (electronic energies, gas phase; products apart; closed-shell steps only)

reaction energy, barrier in kcal/mol
- C[C@@H]1C=CC[C@H]1Br → BrC1C=CC=C1.C: 19.6 ± 0.5, 79.4 ± 0.5
- CC(=O)N/C=N/N → C.N/N=C/N=C=O: 14.4 ± 0.5, 85.5 ± 0.5
- CCNC(CC(C)C)OC → C.C=NC(CC(C)C)OC: 17.3 ± 0.7, 92.6 ± 2.1
- C[C@]1(O)C[C@H](O)C1 → C.O=C1CC(O)C1: 8.9 ± 0.3, 88.4 ± 0.4
- C=COC(=O)C[Si](C)(C)C → C.C=COC(=O)C[Si](=C)C: 57.6 ± 0.7, 100.1 ± 0.7
- C/C=N\N → C.C#[N+][NH-]: 43.8 ± 0.3, 85.7 ± 0.3
- CO[Si](C)(O)C#CCO → C.CO[Si](=O)C#CCO: 43.4 ± 0.6, 69.7 ± 0.6
- CS/C=N\N → C.N=NC=S: 28.1 ± 0.4, 66.3 ± 0.4
- CCC(CC)C(C)(C)S → C.CCC(CC)C(C)=S: 12.7 ± 0.6, 84.9 ± 2.1
- CC(N)(O)CC(=S)CCO → C.NC(=O)CC(=S)CCO: -6.8 ± 0.7, 80.7 ± 0.7
- CC/C=C(\C)[SiH2][SiH2]C → C.C=CC(=C)[SiH2][SiH2]C: 18.6 ± 0.6, 78.8 ± 2.1
- CC/C(CC#N)=C(/C)S → C.CCC(=C=S)CC#N: 22.5 ± 0.6, 99.3 ± 0.6